Computed activation energies (electronic energies, gas phase; from a machine-learned potential, ±0.5 kcal/mol)

From C[C@@]1(Br)C[C@]1(N)O

| product | barrier (kcal/mol) | kind |
|---|---|---|
| Br.C=C(C)C(N)=O | 23 | loss of hydrogen bromide |
| CC(Br)CC(N)=O | 40 |  |
| CC1(Br)CC1=N.O | 68 | loss of water |
| Br.C=C1CC1(N)O | 69 | loss of hydrogen bromide |
| Br.CC1=CC1(N)O | 72 | loss of hydrogen bromide |

From CC(=S)C1C=C=CCC1

| product | barrier (kcal/mol) | kind |
|---|---|---|
| C#C/C=C\C(C)=S.C=C | 47 | retro-[4+2] cycloaddition |
| C/C(S)=C1\C=C=CCC1 | 58 | [1,3] hydrogen shift |